[R]CC(=O)Cl with cyclopentadiene: computed barriers against R (gas phase, no zero-point energy; relative to separate molecules; lowest routes found; machine-learned potential, ±4 kJ/mol)

R = trifluoromethyl: C1=CCC=C1.O=C(Cl)CC(F)(F)F → O=C(CC(F)(F)F)[C@@H]1C=C[C@H](Cl)C1

barrier, reaction energy (kJ/mol)
methylthio: 145, -59
dimethylphosphino: 143, -60
dihydroxyboryl: 160, -54
trifluoromethyl: 122, -72
chloromethyl: 138, -65